Easiest calculated reactions found for O=C=CCl, by partner (electronic energies, gas phase; relative to separate molecules)

- methylenetrimethylphosphorane → CP1(C)(O/C=C/Cl)CC1 (barrier 188 ± 3 kJ/mol, reaction energy -80 ± 3 kJ/mol)
- silane → O=CC([SiH3])Cl (barrier 95 ± 1 kJ/mol, reaction energy -152 ± 1 kJ/mol)
- methylborane → CBO/C=C/Cl (barrier 23 ± 2 kJ/mol, reaction energy -268 ± 2 kJ/mol)
- hydroxylamine → NOC(=O)CCl (barrier 139 ± 2 kJ/mol, reaction energy -181 ± 2 kJ/mol)
- aniline → N=C1C=CC=CC1C(=O)CCl (barrier 101 ± 3 kJ/mol, reaction energy -32 ± 3 kJ/mol)
- furan → Cl/C=C1/O[C@H]2C=C[C@@H]1O2 (barrier 56 ± 3 kJ/mol, reaction energy -17 ± 3 kJ/mol)